Lowest calculated barriers found (electronic energies, gas phase; products apart)

C=C(C)C(O)C=N
→ C#N.CC(C)=CO: activation energy 45 ± 1 kcal/mol, ΔE = +9 ± 1 kcal/mol  (loss of hydrogen cyanide)
→ C=C1C[C@H](N)[C@H]1O: activation energy 68 ± 2 kcal/mol, ΔE = +11 ± 1 kcal/mol
→ CC(C)=CO.[C-]#[NH+]: activation energy 69 ± 1 kcal/mol, ΔE = +24 ± 1 kcal/mol
→ CC(C)(C=N)C=O: activation energy 69 ± 1 kcal/mol, ΔE = -7 ± 1 kcal/mol
→ C=C(C)[C@H]1O[C@@H]1N: activation energy 71 ± 1 kcal/mol, ΔE = +12 ± 1 kcal/mol
→ CC1(C)OC1C=N: activation energy 71 ± 1 kcal/mol, ΔE = +8 ± 1 kcal/mol
→ C=C=C.N/C=C/O: activation energy 75 ± 1 kcal/mol, ΔE = +45 ± 1 kcal/mol
→ CC1(C)N=CC1O: activation energy 89 ± 1 kcal/mol, ΔE = +9 ± 1 kcal/mol
→ C[C@H]1CN=C[C@@H]1O: activation energy 92 ± 1 kcal/mol, ΔE = -10 ± 1 kcal/mol
→ C[C@H]1CN=C[C@H]1O: activation energy 93 ± 1 kcal/mol, ΔE = -9 ± 1 kcal/mol
→ C=C(C)C=O.C=N: activation energy 95 ± 1 kcal/mol, ΔE = +17 ± 1 kcal/mol

CN([SiH3])C(=O)F
→ CN=C=O.F[SiH3]: activation energy 22 ± 1 kcal/mol, ΔE = -3 ± 1 kcal/mol
→ CO/C(F)=N/[SiH3]: activation energy 80 ± 1 kcal/mol, ΔE = +21 ± 1 kcal/mol  ([1,3] shift of a group)